Lowest calculated barriers found (gas phase, electronic energies; relative to separate molecules; ±1.7 kJ/mol)

**C=C(C)C1CC1.C=COC**

| product | barrier (kJ/mol) | reaction energy (kJ/mol) |
|---|---|---|
| C=C(CC(C)OC)C1CC1 | 165 | -89 |
| COCCCC(C)=C1CC1 | 176 | -43 |
| C=C(C)[C@H]1C[C@H]1[C@H](C)OC | 371 | -99 |

**C#CC/C=C/C.C=COC**

| product | barrier (kJ/mol) | reaction energy (kJ/mol) |
|---|---|---|
| C/C=C/C=C=CC(C)OC | 150 | -120 |

**C/C=C/COC.C=COC**

| product | barrier (kJ/mol) | reaction energy (kJ/mol) |
|---|---|---|
| C=CC(CCOC)COC | 173 | -77 |